Isomers, calculated energies in kcal/mol (electronic energies, gas phase; best shapes found; ±0.6 kcal/mol)

| isomer | energy |
|---|---|
| CC1=C2CC2CSCO1 | 0.0 |
| C=C1OC(SC)C12CC2 | 6.4 |
| CC1(C2=CC2)CSCO1 | 17.7 |
| C=C(OCSC)C1=CC1 | 32.7 |
| CSCOC(C)=C1C=C1 | 43.8 |
| CSCOC1=C2CC2C1 | 54.4 |

| isomer | energy |
|---|---|
| C/C=C1\N=CC=C1S | 0.0 |
| C/C=C1\N=CCC1=S | 0.7 |
| C=CC1=C(S)CC=N1 | 6.2 |
| CC1SC2=C1N=CC2 | 22.9 |

| isomer | energy |
|---|---|
| C[C@H]1CSC[C@@H]1N | 0.0 |
| CSC/C(C)=C/N | 14.1 |
| CSC/C(C)=C\N | 14.4 |
| CSCC(C)C=N | 16.1 |

| isomer | energy |
|---|---|
| CC(=O)CC(F)Cc1ccncc1 | 0.0 |
| C[C@]12C[C@H](F)CC3=C[C@H]1N=C[C@@H]3O2 | 52.3 |
| C[C@]12C[C@@H](F)CC3=C[C@H]1N=C[C@@H]3O2 | 54.4 |